Calculated reaction path (gas phase, electronic energies; from a machine-learned potential, ±0.7 kcal/mol)

C=NCC(=C)C1(C#CC)CS1 → C=C=C=C(CS)C(=C)CN=C

Start (Å)
C 2.54 0.55 -2.82
N 2.36 0.28 -1.59
C 1.01 -0.02 -1.19
C 0.53 0.85 -0.07
C 1.29 1.77 0.53
C -0.88 0.59 0.36
C -1.12 -0.73 0.90
C -1.28 -1.83 1.36
C -1.50 -3.16 1.92
C -1.72 1.71 0.87
S -2.17 1.20 -0.81
H 1.73 0.56 -3.55
H 3.54 0.78 -3.17
H 0.30 0.06 -2.02
H 0.98 -1.06 -0.85
H 0.91 2.36 1.35
H 2.31 1.93 0.21
H -0.57 -3.73 1.92
H -1.86 -3.10 2.95
H -2.23 -3.71 1.34
H -1.25 2.68 0.94
H -2.44 1.47 1.64

Saddle point (Å), 53.0 kcal/mol above the start
C 2.79 0.15 -2.44
N 2.71 0.23 -1.18
C 1.50 -0.27 -0.56
C 0.74 0.81 0.16
C 1.06 2.10 0.09
C -0.37 0.35 1.00
C -0.34 -0.87 1.65
C -1.08 -1.87 1.57
C -2.16 -2.49 0.97
C -1.60 1.16 1.13
S -2.39 0.33 -0.30
H 1.99 -0.27 -3.06
H 3.68 0.51 -2.94
H 0.82 -0.73 -1.29
H 1.78 -1.05 0.15
H 0.50 2.85 0.62
H 1.92 2.42 -0.49
H -2.00 -3.35 0.34
H -3.10 -2.49 1.53
H -2.34 -1.30 0.25
H -1.49 2.22 0.94
H -2.14 0.98 2.06

Product (Å), 8.2 kcal/mol from the start
C 2.98 -0.25 -2.16
N 2.69 0.23 -1.03
C 1.48 -0.26 -0.40
C 0.51 0.85 -0.07
C 0.75 2.12 -0.41
C -0.70 0.44 0.64
C -0.91 -0.84 0.98
C -1.14 -2.03 1.31
C -1.37 -3.29 1.65
C -1.76 1.44 1.00
S -2.80 1.94 -0.41
H 2.36 -1.00 -2.67
H 3.88 0.08 -2.67
H 0.97 -1.01 -1.02
H 1.77 -0.76 0.52
H 0.04 2.91 -0.20
H 1.66 2.39 -0.92
H -0.67 -4.07 1.41
H -2.28 -3.56 2.18
H -3.30 0.72 -0.65
H -1.32 2.37 1.36
H -2.40 1.04 1.79

Changing bonds at start, saddle and product (Å; atoms numbered as listed): C6-S11 1.85, 2.41, 2.78; C9-H20 1.09, 1.40, 5.00; S11-H20 5.36, 1.72, 1.34


CC#CNC(C)(Cl)COC → CC#C/N=C(/C)COC.Cl (loss of hydrogen chloride)

Start (Å)
C 2.46 -2.33 1.67
C 2.02 -1.10 1.02
C 1.62 -0.10 0.48
N 1.19 1.07 -0.09
C -0.06 1.14 -0.76
C -0.25 2.56 -1.27
Cl -0.09 0.04 -2.24
C -1.24 0.75 0.13
O -1.25 -0.59 0.54
C -2.28 -1.36 -0.06
H 3.22 -2.83 1.08
H 2.87 -2.13 2.66
H 1.62 -3.00 1.78
H 1.93 1.52 -0.61
H 0.60 2.85 -1.88
H -0.33 3.23 -0.42
H -1.15 2.62 -1.87
H -1.16 1.38 1.03
H -2.16 1.01 -0.39
H -2.20 -2.36 0.36
H -3.27 -0.95 0.19
H -2.18 -1.40 -1.14

Saddle point (Å), 24.1 kcal/mol above the start
C 2.55 -2.07 2.09
C 1.95 -1.11 1.17
C 1.42 -0.34 0.42
N 0.99 0.65 -0.41
C -0.19 1.19 -0.45
C -0.39 2.47 -1.17
Cl -0.03 0.15 -3.08
C -1.27 0.71 0.48
O -1.38 -0.67 0.60
C -2.08 -1.25 -0.51
H 3.41 -2.55 1.62
H 2.89 -1.57 2.99
H 1.83 -2.84 2.37
H 1.56 0.83 -1.24
H 0.43 2.68 -1.85
H -0.46 3.25 -0.41
H -1.31 2.43 -1.74
H -1.03 1.11 1.48
H -2.21 1.17 0.16
H -2.13 -2.31 -0.30
H -3.09 -0.84 -0.56
H -1.56 -1.06 -1.45

Product (Å), 3.6 kcal/mol from the start
C 2.33 -2.52 1.44
C 1.74 -1.41 0.71
C 1.19 -0.48 0.16
N 0.75 0.54 -0.61
C -0.30 1.23 -0.33
C -0.67 2.36 -1.22
Cl 2.37 1.13 -3.21
C -1.19 1.00 0.88
O -1.39 -0.33 1.24
C -2.08 -1.06 0.24
H 3.09 -3.02 0.85
H 2.80 -2.17 2.36
H 1.56 -3.25 1.71
H 1.72 0.85 -2.10
H 0.09 2.54 -1.98
H -0.81 3.27 -0.63
H -1.62 2.15 -1.71
H -0.73 1.50 1.73
H -2.15 1.50 0.68
H -2.28 -2.05 0.66
H -3.02 -0.58 -0.01
H -1.47 -1.17 -0.66

Bond lengths, start to saddle to product (Å; atoms in order): N4-H14 1.01, 1.02, 1.80; C5-Cl7 1.84, 2.84, 3.92; Cl7-H14 2.99, 2.53, 1.31